Easiest reactions found, calculated (gas phase, no zero-point energy; products apart; machine-learned potential, ±3 kJ/mol)

Start: CC1(SO)NCCOC1=S

| product | reaction energy (kJ/mol) | barrier (kJ/mol) |
|---|---|---|
| C[C@@]12NCCO[C@]1(S)OS2 | 50 | 195 |
| C[C@@]1(SO)N2CCO[C@]21S | 102 | 243 |
| C=CNC(C)(SO)C(=O)S | -1 | 274 |
| CC(C=S)(NCC=O)SO | 41 | 302 |
| C=NC(C)(SO)C(=S)OC | 57 | 492 |

Start: CC/C(F)=C(/C)OCN

| product | reaction energy (kJ/mol) | barrier (kJ/mol) |
|---|---|---|
| C=N.CCC(F)C(C)=O | 24 | 157 |
| CCC(F)(CN)C(C)=O | -89 | 239 |
| CC=C=C(C)OCN.F | 113 | 332 |
| C=C=C(F)CC.NCO | 141 | 357 |

Start: C[BH2-]OC(=[NH2+])C[SiH3]

| product | reaction energy (kJ/mol) | barrier (kJ/mol) |
|---|---|---|
| CBOC(=N)C[SiH3].[H][H] | 36 | 82 |
| CBOC(N)C[SiH3] | -75 | 87 |
| BOC(C)(N)C[SiH3] | -33 | 179 |
| C[BH2-][OH+]C(=N)C[SiH3] | 102 | 220 |
| C[BH2-]/[O+]=C/C[SiH2]N | -4 | 279 |
| C[BH2-][O+]1[SiH2]CC1N | 6 | 299 |
| C[BH2-][OH+]/C(N)=C\[SiH3] | 128 | 329 |